Isomers by computed energy, kJ/mol (gas phase, electronic energies; best shapes found; ±3 kJ/mol)

isomer,energy
COC(=O)CC(C)C(C)C,0
CC(C)C(C)CC(=O)CO,39
CC(C)[C@@H](C)C[C@@H](O)C=O,65
CC(C)C(C)/C=C(\O)CO,84
CC(C)[C@@H](C)C[C@]1(O)CO1,127
[CH2-]/[O+]=C(/O)CC(C)C(C)C,330

isomer,energy
N#CCCC1=CCCCO1,0
C=CCCC(=O)CCC#N,15
N#CCCC1CC=CCO1,18
C=CC/C=C1\CCC(=N)O1,56
C=CCCC(=O)CC=C=N,132
C=CCCC(=O)C1CC1=N,173

isomer,energy
CCCOC(=O)CP(C)C,0
CP(C)CC1(O)CCCO1,28
CP(C)CC(=O)CCCO,42
CP(C)/C=C(\O)CCCO,81

isomer,energy
CC(=O)CN(C)C,0
C=C(O)CN(C)C,33
C/C(O)=C\N(C)C,43